Computed reactions and barriers (gas phase, electronic energies; reactants and products apart; closed-shell steps only; from a machine-learned potential)

F[C:2]#C/C=[CH:3]/S.O=C1CC12O[BH:1]2>>O=C1CC12O[B:1]2[C:2](F)=C=C[CH2:3]S
broken B1-H4; formed B1-C2, H4-C3
barrier 16.2 ± 0.8 kcal/mol, reaction energy -47.1 ± 0.8 kcal/mol


N=CC[C:2](O)=[CH2:1].O=CC[CH:4]=C=[NH:3]>>N=CC[C@H:2](O)[CH2:1][C@H:4](C#[N:3])CC=O
broken N3-H5; formed C1-C4, C2-H5
barrier 30.0 ± 0.9 kcal/mol, reaction energy -48.4 ± 0.8 kcal/mol

N=CC[C:2](O)=[CH2:1].N=[C:3]=C[CH2:4]C=O>>N=CC[C:2](O)([CH3:1])[C:3](=N)/C=[CH:4]/C=O
broken C4-H5; formed C1-H5, C2-C3
barrier 31.4 ± 0.9 kcal/mol, reaction energy -37.7 ± 0.8 kcal/mol

N=C[CH2:2]C(O)=[CH2:1].N=[C:3]=[CH:4]CC=O>>N=C/[CH:2]=C(\O)[CH2:1][CH:4](CC=O)[CH:3]=N
broken C2-H5; formed C1-C4, H5-C3
barrier 47.3 ± 0.8 kcal/mol, reaction energy -37.3 ± 0.8 kcal/mol

C=C(O)CC=N.O=CC[CH:2]=C=[NH:1]>>C=C(O)CC=N.O=CC[CH2:2]C#[N:1]
broken N1-H3; formed C2-H3
barrier 50.4 ± 0.8 kcal/mol, reaction energy -27.5 ± 0.8 kcal/mol


C[NH:1]CC(=O)[C:2](=S)[Br:3]>>C[N:1]1CC(=O)[C:2]1=S.[BrH:3]
broken N1-H4, C2-Br3; formed N1-C2, Br3-H4
barrier 14.9 ± 0.6 kcal/mol, reaction energy 4.2 ± 0.6 kcal/mol

C[NH:1]CC(=O)[C:2](Br)=[S:3]>>C[N:1]1CC(=O)[C:2]1(Br)[SH:3]
broken N1-H4; formed N1-C2, S3-H4
barrier 31.2 ± 0.6 kcal/mol, reaction energy 1.9 ± 0.6 kcal/mol

BrC(C(CN[CH3:1])=[O:2])=[S:3]>>Br/C(=C1\CN[CH2:1][O:2]1)[SH:3]
broken C1-H4; formed C1-O2, S3-H4
barrier 47.7 ± 0.6 kcal/mol, reaction energy -2.1 ± 0.6 kcal/mol

CN[CH2:1]C(C(=S)Br)=[O:2]>>CN/[CH:1]=C(\C(=S)Br)[OH:2]
broken C1-H3; formed O2-H3
barrier 65.5 ± 0.6 kcal/mol, reaction energy -8.5 ± 0.6 kcal/mol


FC(F)[CH2:4][F:3].O[PH:1][S:2]S>>FC(F)[CH2:4][S:2]S.O[PH:1][F:3]
broken P1-S2, F3-C4; formed P1-F3, S2-C4
barrier 66.4 ± 0.7 kcal/mol, reaction energy -17.5 ± 0.6 kcal/mol


C[BH2-:2]/[NH+]=C\c1cccc[cH:1]1>>C[BH:2]N/C=C1/C=CC=C[CH2:1]1
broken B2-H3; formed C1-H3
barrier 25.7 ± 0.8 kcal/mol, reaction energy -6.6 ± 0.7 kcal/mol

C[BH2-:2]/[NH+]=C\c1cccc[cH:1]1>>C[BH:2]N/C=C1\C=CC=C[CH2:1]1
broken B2-H3; formed C1-H3
barrier 56.0 ± 0.7 kcal/mol, reaction energy -5.5 ± 0.7 kcal/mol


CC(N/C=[CH:1]/C)(/C(Cl)=C/[SiH3])[SH:2]>>CC(/[NH+]=C\[CH2:1]C)(/C(Cl)=C/[SiH3])[S-:2]
broken S2-H3; formed C1-H3
barrier 28.0 ± 0.8 kcal/mol, reaction energy 16.8 ± 0.8 kcal/mol

C/[CH:1]=C/[NH:2][C:3](C)(S)/C(Cl)=[CH:4]/[SiH3]>>C[C@H:1](C=[NH:2])[C@H:4]([SiH3])/C(Cl)=[C:3](\C)S
broken N2-C3; formed C1-C4
barrier 32.3 ± 0.8 kcal/mol, reaction energy -7.8 ± 0.8 kcal/mol

CC(N/[CH:2]=[CH:1]/C)(/C(Cl)=C/[SiH3])[SH:3]>>C[C@]1(/C(Cl)=C/[SiH3])N[CH2:2][C@H:1](C)[S:3]1
broken S3-H4; formed C1-S3, C2-H4
barrier 58.6 ± 0.8 kcal/mol, reaction energy -15.7 ± 0.8 kcal/mol

C/C=C/N[C:1](C)(/C(Cl)=C/[SiH3:3])[SH:2]>>C/C=C/N/[C:1](C)=C(/Cl)C=[SiH2:3].[SH2:2]
broken C1-S2, Si3-H4; formed S2-H4
barrier 60.4 ± 2.2 kcal/mol, reaction energy 31.4 ± 0.8 kcal/mol

CC(S)(/C(Cl)=C/[SiH3])[NH:2]/C=[CH:1]/C>>CC(S)(/C(Cl)=C/[SiH3])/[N:2]=C/[CH2:1]C
broken N2-H3; formed C1-H3
barrier 65.6 ± 0.8 kcal/mol, reaction energy -4.4 ± 0.8 kcal/mol

C/C=C/N[C:1](C)([SH:2])/[C:3](Cl)=C/[SiH3]>>C/C=C/N[C:1](C)=[S:2].[SiH3]/C=[CH:3]\Cl
broken C1-C3, S2-H4; formed C3-H4
barrier 65.8 ± 0.8 kcal/mol, reaction energy 4.2 ± 0.8 kcal/mol


C=NCO[C:1]1(OC)[CH2:2][CH2:3]1>>C=NCO[CH:1](OC)[CH:3]=[CH2:2]
broken C1-C2, C3-H4; formed C1-H4
barrier 71.2 ± 0.7 kcal/mol, reaction energy -5.0 ± 0.6 kcal/mol

C=NCO[C:1]1(OC)[CH2:2][CH2:3]1>>C=NCO/[C:1](OC)=[CH:2]\[CH3:3]
broken C1-C3, C2-H4; formed C3-H4
barrier 71.6 ± 0.7 kcal/mol, reaction energy -9.9 ± 0.6 kcal/mol

COC1(O[CH2:3][N:2]=[CH2:1])CC1>>COC1(O[CH3:3])CC1.[CH:1]#[N:2]
broken C1-H4, N2-C3; formed C3-H4
barrier 73.5 ± 2.1 kcal/mol, reaction energy 4.6 ± 0.6 kcal/mol

C=NC[O:1][C:2]1(OC)C[CH2:3]1>>C=NC[OH:1].CO[C:2]1=[CH:3]C1
broken O1-C2, C3-H4; formed O1-H4
barrier 84.9 ± 0.6 kcal/mol, reaction energy 45.7 ± 0.6 kcal/mol


CC[C@@H:1]1[NH:2][C@@H:3](F)[O:4]1>>CC[CH:1]=[NH:2].F[CH:3]=[O:4]
broken C1-O4, N2-C3
barrier 37.4 ± 0.5 kcal/mol, reaction energy -1.6 ± 0.5 kcal/mol

CC[C@@H]1[NH:1][C@@H:2](F)[O:3]1>>CCC(/[N:1]=[CH:2]\F)[OH:3]
broken N1-H4, C2-O3; formed O3-H4
barrier 82.3 ± 0.5 kcal/mol, reaction energy -6.9 ± 0.5 kcal/mol